Easiest reactions found, calculated (gas phase, electronic energies; relative to separate molecules; products apart, ions in contact; closed-shell steps only; from a machine-learned potential)

From O=C(Cl)SC1NOCS1
* C1=NOCS1.OC(=S)Cl, barrier 0.85 ± 0.03 eV, ΔE 0.66 ± 0.03 eV
* Cl.O=C1SC2SCON12, barrier 2.27 ± 0.03 eV, ΔE 0.49 ± 0.03 eV  (loss of hydrogen chloride)

---

From NC1=CCOC1.O/C(F)=C(\O)P
* N[C@@]1([C@@](O)(P)C(=O)F)CCOC1, barrier 0.30 ± 0.04 eV, ΔE -1.84 ± 0.04 eV  (addition)
* N[C@@]1([C@@](O)(F)[C@@H](O)P)C=COC1, barrier 1.60 ± 0.04 eV, ΔE -1.31 ± 0.04 eV  (addition)

---

From C#CC1(C(C)=S)CCC1
* C=C1SC=CC12CCC2, barrier 3.42 ± 0.03 eV, ΔE -1.30 ± 0.03 eV

---

From C=NC=C=NS.O=CC(F)CF
* C=NC=C=NS[C@@H](O)[C@H](F)CF, barrier 1.53 ± 0.04 eV, ΔE -0.78 ± 0.04 eV  (addition)
* C=N/C=C/N=[SH+].[O-]/C=C(/F)CF, barrier 1.99 ± 0.09 eV, ΔE 1.23 ± 0.09 eV  (hydrogen transfer between molecules)

---

From CO/N=C(\F)CC#CF
* CON/C(F)=C/C#CF, barrier 2.76 ± 0.03 eV, ΔE 0.45 ± 0.03 eV  ([1,3] hydrogen shift)
* C=C=C(F)OC.N#CF, barrier 3.04 ± 0.03 eV, ΔE -0.57 ± 0.03 eV
* CO/N=C1/CC1=C(F)F, barrier 3.18 ± 0.03 eV, ΔE 0.01 ± 0.03 eV
* CON=C=CC#CF.F, barrier 3.20 ± 0.03 eV, ΔE 1.28 ± 0.03 eV  (loss of hydrogen fluoride)

---

From CC(N)(CO)[BH-]1[NH2+]O1
* CC(N)([BH2-][NH+]=O)CO, barrier 2.77 ± 0.02 eV, ΔE 1.90 ± 0.03 eV
* B1NO1.CC(N)CO, barrier 2.80 ± 0.03 eV, ΔE 0.93 ± 0.02 eV
* C=C(CO)[BH-]1[NH2+]O1.N, barrier 3.47 ± 0.02 eV, ΔE 0.67 ± 0.02 eV  (loss of ammonia)
* C.N=C(CO)[BH-]1[NH2+]O1, barrier 4.31 ± 0.03 eV, ΔE 0.70 ± 0.02 eV  (loss of methane)

---

From CN=C=COC(C)C
* C/N=C\C=O.C=CC, barrier 2.08 ± 0.02 eV, ΔE 0.12 ± 0.02 eV  (loss of propene)
* C#CNC.CC(C)=O, barrier 2.30 ± 0.02 eV, ΔE 0.42 ± 0.02 eV  (loss of acetone)
* C=CC.CN=C=CO, barrier 2.93 ± 0.03 eV, ΔE 0.87 ± 0.02 eV  (loss of propene)
* C/C=[O+]/[CH-]/C(C)=N\C, barrier 2.96 ± 0.02 eV, ΔE 1.15 ± 0.03 eV  ([1,4] shift of a group)

---

From CCC(C)(Cl)CF
* C=C(CC)CF.Cl, barrier 2.36 ± 0.02 eV, ΔE 0.95 ± 0.02 eV  (loss of hydrogen chloride)
* C/C=C(\C)CF.Cl, barrier 2.37 ± 0.02 eV, ΔE 0.88 ± 0.02 eV  (loss of hydrogen chloride)
* CC/C(C)=C\F.Cl, barrier 2.41 ± 0.02 eV, ΔE 0.87 ± 0.02 eV  (loss of hydrogen chloride)
* CCC(C)(F)CCl, barrier 2.42 ± 0.02 eV, ΔE -0.10 ± 0.02 eV
* C=C(C)CF.CCl, barrier 4.58 ± 0.02 eV, ΔE 1.21 ± 0.02 eV  (loss of chloromethane)
* C=C(Cl)CC.CF, barrier 4.63 ± 0.02 eV, ΔE 1.24 ± 0.02 eV  (loss of fluoromethane)

---

From [O-]/C(O)=C\CF
* C=CC(=O)O.[F-], barrier 0.45 ± 0.02 eV, ΔE 0.17 ± 0.02 eV  (dissociation)
* O=C([O-])CCF, barrier 1.48 ± 0.02 eV, ΔE -0.80 ± 0.02 eV  ([1,3] hydrogen shift)

---

From CC/C(Br)=C1\CO1
* O=C1CCCC1Br, barrier 2.82 ± 0.02 eV, ΔE -2.23 ± 0.02 eV
* Br.CC=C=C1CO1, barrier 3.06 ± 0.02 eV, ΔE 1.46 ± 0.02 eV  (loss of hydrogen bromide)

---

From C=C(CO)C(=N)C(C)=O
* C=C1COC(C)(O)C1=N, barrier 1.78 ± 0.03 eV, ΔE -0.16 ± 0.03 eV
* C=C=C(N)C(C)=O.C=O, barrier 2.42 ± 0.03 eV, ΔE 1.39 ± 0.03 eV  (loss of formaldehyde)
* CC(=O)C1=NC1(C)CO, barrier 2.94 ± 0.09 eV, ΔE 0.91 ± 0.03 eV
* C=C(O)C(=N)C(=C)CO, barrier 3.18 ± 0.03 eV, ΔE 0.32 ± 0.03 eV  ([1,3] hydrogen shift)
* C=CC(=N)C(C)=O.C=O, barrier 4.04 ± 0.03 eV, ΔE 0.89 ± 0.03 eV  (loss of formaldehyde)
* C=C(/C=N/C(C)=O)CO, barrier 4.06 ± 0.09 eV, ΔE -0.25 ± 0.03 eV

---

From CSBC(C)(S)CO
* C=C(C)S.CSBO, barrier 1.34 ± 0.02 eV, ΔE -0.69 ± 0.02 eV
* CO.CSBC(C)=S, barrier 3.14 ± 0.09 eV, ΔE 1.03 ± 0.02 eV  (loss of methanol)